Computed reactions and barriers (gas phase, no zero-point energy; relative to the pair in contact; products in contact; from a machine-learned potential, ±1.5 kJ/mol)

reactant: C[S-:3].S[CH2:1][Br:2]
product: C[S:3][CH2:1]S.[Br-:2]
bonds: broken C1–Br2; formed C1–S3
barrier: 6 kJ/mol
reaction energy: -191 kJ/mol

reactant: Br[CH2:1][SH:2].C[S-:3]
product: Br[CH3:1].C[S:3][S-:2]
bonds: broken C1–S2, S2–H4; formed C1–H4, S2–S3
barrier: 227 kJ/mol
reaction energy: -84 kJ/mol